Computed reactions and barriers (electronic energies, gas phase; reactants and products apart; closed-shell steps only; machine-learned potential)

NC#COC1=C[CH2:1][N:2]1N → NC#CO/C(C=[CH2:1])=[N:2]\N (ring opening): broken C1–N2; energy change -111 ± 3 kJ/mol   barrier 86 ± 3 kJ/mol

NN1CC=C1OC#[C:2][NH2:1] → NN1CC=C1O[C][CH:2]=[NH:1] ([1,2] hydrogen shift): broken N1–H3; formed C2–H3; energy change 100 ± 3 kJ/mol   barrier 319 ± 3 kJ/mol

---

C=C(CCC)[CH:1]1N[CH2:2]1 → C=C(CCC)[CH-:1][NH+]=[CH2:2] (ring opening): broken C1–C2; energy change 65 ± 2 kJ/mol   barrier 161 ± 2 kJ/mol

C=C(CCC)[CH:1]1[CH2:2][NH:3]1 → C=C(CCC)[CH2:1][CH:2]=[NH:3] (rearrangement): broken C1–N3, C2–H4; formed C1–H4; energy change -67 ± 2 kJ/mol   barrier 233 ± 9 kJ/mol

CCCC(=[CH2:1])[CH:2]1[CH2:3][NH:4]1 → CCC/C([CH3:1])=[CH:2]/[CH:3]=[NH:4] (rearrangement): broken C2–N4, C3–H5; formed C1–H5; energy change -85 ± 2 kJ/mol   barrier 239 ± 9 kJ/mol

C1NC1C(=[CH2:1])[CH2:2][CH2:3][CH3:4] → C1NC1C([CH3:1])=[CH2:2].[CH2:3]=[CH2:4] (loss of ethylene): broken C2–C3, C4–H5; formed C1–H5; energy change 106 ± 2 kJ/mol   barrier 246 ± 2 kJ/mol

C=C(CCC)[CH:1]1[CH2:2][NH:3]1 → C=C(CCC)/[CH:1]=[N:3]/[CH3:2] (rearrangement): broken C1–C2, N3–H4; formed C2–H4; energy change -61 ± 2 kJ/mol   barrier 293 ± 2 kJ/mol

C1NC1[C:2](CC[CH3:3])=[CH2:1] → C1NC1[CH:2]1CC[CH2:3][CH2:1]1 (rearrangement): broken C3–H4; formed C1–C3, C2–H4; energy change -55 ± 2 kJ/mol   barrier 448 ± 3 kJ/mol

---

N#C/C=[CH:2]/[SiH2][NH2:1] → N#C/C=[C-:2]/[SiH2][NH3+:1] ([1,3] hydrogen shift): broken C2–H3; formed N1–H3; energy change 227 ± 2 kJ/mol   barrier 278 ± 2 kJ/mol

N#C/[CH:2]=C/[SiH2:1]N → N#C[CH2:2]/C=[SiH:1]/N ([1,3] hydrogen shift): broken Si1–H3; formed C2–H3; energy change 83 ± 2 kJ/mol   barrier 285 ± 2 kJ/mol

N#C/C=[CH:3]/[SiH2:2][NH2:1] → N#CC=[CH2:3].[NH:1]=[SiH2:2] (fragmentation): broken N1–H4, Si2–C3; formed C3–H4; energy change 225 ± 2 kJ/mol   barrier 345 ± 2 kJ/mol

C(/C=[CH:2]/[SiH2][NH2:1])#[N:3] → C(=C[CH:2]1[SiH2][NH:1]1)=[NH:3] (rearrangement): broken N1–H4; formed N1–C2, N3–H4; energy change 236 ± 2 kJ/mol   barrier 388 ± 2 kJ/mol

N[SiH2]/C=[CH:1]/C#[N:2] → N[SiH2]C=[C:1]=C=[NH:2] (rearrangement): broken C1–H3; formed N2–H3; energy change 161 ± 2 kJ/mol   barrier 460 ± 2 kJ/mol

---

CC(C(Cl)Cl)[OH:3].C[C:1](=O)[C:2]1(F)SS1=O → CC(C(Cl)Cl)[O:3][C:1](C)=O.O=S1S[CH:2]1F (exchange): broken C1–C2, O3–H4; formed C1–O3, C2–H4; energy change -45 ± 4 kJ/mol   barrier 234 ± 4 kJ/mol

CC(C(Cl)Cl)[OH:4].C[C:1](=O)[C:3]1(F)S[S:2]1=O → C[C@H](C(Cl)Cl)[O:4][C@@:3](F)(S[S+:2]=O)[C@@H:1](C)[O-] (two become one): broken S2–C3, O4–H5; formed C1–H5, C3–O4; energy change 159 ± 9 kJ/mol   barrier 369 ± 9 kJ/mol

C[C:1](=O)[C:2]1(F)SS1=O.OC(C(Cl)Cl)[CH3:3] → C[C:1](=O)[CH2:3]C(O)C(Cl)Cl.O=S1S[CH:2]1F (exchange): broken C1–C2, C3–H4; formed C1–C3, C2–H4; energy change -1 ± 4 kJ/mol   barrier 388 ± 4 kJ/mol